[1,5] shift of a group, calculated (electronic energies, gas phase; closed-shell steps only; from a machine-learned potential)

barrier, reaction energy in kJ/mol
C=C/N=C(/N)C1=CB1O | NC1=C=CB(O)CC=N1 | 130 ± 3 | -25 ± 3
CNC1(C)C=CN=C1N | CNC1(N)N=CC=C1C | 174 ± 3 | 19 ± 3
COC1=NC(C)C=C1Cl | COC1=C(Cl)C(C)C=N1 | 200 ± 3 | 48 ± 3
C=C1C(N)=NSC1N | N/C(N=S)=C1\CC1N | 311 ± 9 | 241 ± 9
CN(C#N)C#CC1=NCC1 | CN1CCC1=C=C=NC#N | 315 ± 3 | -57 ± 3
CN=C=C=C(C)OC | CC(=O)C#CN(C)C | 336 ± 3 | -44 ± 3